Calculated reaction energies (gas phase, no zero-point energy; reactants and products apart; closed-shell steps only; machine-learned potential)

CC[C@@H]1C[C@@H](C)CCO1

| product | reaction energy (kcal/mol) | kind |
|---|---|---|
| C=C[C@H](C)C[C@H](O)CC | +13.1 ± 0.4 |  |
| CCC(=O)CC(C)CC | -3.8 ± 0.4 |  |

C=C(CF)ON

| product | reaction energy (kcal/mol) | kind |
|---|---|---|
| NOC1(F)CC1 | +4.5 ± 0.4 |  |
| C/C(=C/F)ON | +2.4 ± 0.4 | [1,3] hydrogen shift |
| C=C=CF.NO | +35.3 ± 0.4 |  |

N[C@@]12CN[C@@H]1N2.O=Nc1cnsc1

| product | reaction energy (kcal/mol) | kind |
|---|---|---|
| NC12C[NH+](C3SN=C/C3=N\[O-])C1N2 | +9.6 ± 0.9 | addition |
| O=NC1=CSN[C@H]1N[C@@]12CN[C@@H]1N2 | +7.1 ± 0.9 | addition |

O=c1[nH][nH]sc(=O)c1=O

| product | reaction energy (kcal/mol) | kind |
|---|---|---|
| N=[NH+]C(=O)C(=O)C([O-])=S | +33.9 ± 0.6 | ring opening |
| O=c1s[nH]nc(O)c1=O | -3.1 ± 0.7 | [1,3] hydrogen shift |
| N=NSC(=O)C(O)=C=O | +26.3 ± 0.6 |  |
| O=C1NN2SC(=O)C12O | +9.7 ± 0.6 |  |

C[C@@](F)(C=O)[C@](C)(F)N=C=S

| product | reaction energy (kcal/mol) | kind |
|---|---|---|
| CC1=NC(=S)O[C@H](F)[C@@]1(C)F | +4.2 ± 0.8 |  |
| C=C(F)C(C)(F)C=O.N#CS | +33.9 ± 0.8 |  |
| C=C(N=C=S)C(C)(F)C=O.F | +16.1 ± 0.8 | loss of hydrogen fluoride |
| C=C(C=O)C(C)(F)N=C=S.F | +14.5 ± 0.8 | loss of hydrogen fluoride |
| C=C(F)C(C)(F)C=O.N=C=S | +25.5 ± 0.8 |  |
| C/C(F)=N\C=S.C=C(F)C=O | +37.7 ± 0.8 |  |

C[C@@H]1BC[C@](C)(Cl)C1=O

| product | reaction energy (kcal/mol) | kind |
|---|---|---|
| C=C(C)C(=O)C(C)BCl | -13.5 ± 0.6 |  |
| CC1=CBC(C)C1=O.Cl | +7.8 ± 0.6 | loss of hydrogen chloride |
| B=C(C)C(=O)C(C)(C)Cl | +33.5 ± 0.6 |  |
| CC1=C(O)C(C)(Cl)CB1 | -5.9 ± 0.6 | [1,3] hydrogen shift |

C=C/C(CS)=[O+]\COC

| product | reaction energy (kcal/mol) | kind |
|---|---|---|
| C/C=C(/CS)O/C=[O+]/C | -10.0 ± 0.6 | [1,5] hydrogen shift |
| C=CC1([OH+]COC)CS1 | +19.9 ± 0.6 |  |
| C/C=C(\C=[SH+])OCOC | -1.9 ± 0.6 | [1,4] hydrogen shift |
| C=C=C(CS)OC[OH+]C | +22.3 ± 0.6 | [1,5] hydrogen shift |
| COC[O+]1[C@@H](C)[C@]12CS2 | +26.5 ± 0.6 |  |

C=NOC(N)CC

| product | reaction energy (kcal/mol) | kind |
|---|---|---|
| C=[NH+][O-].CCC=N | +29.8 ± 0.5 |  |
| C=NO.CCC=N | +18.9 ± 0.5 |  |
| CCC=N.CN=O | +31.8 ± 0.5 |  |
| C/C=C\N.CN=O | +33.6 ± 0.5 |  |
| C/C=C/N.CN=O | +33.9 ± 0.5 |  |

C/C=N/C(C)=C(\NC)SN

| product | reaction energy (kcal/mol) | kind |
|---|---|---|
| CC/N=C(C)\C(=N\C)SN | +4.2 ± 0.7 | [1,5] hydrogen shift |

C=NCNC.O=C1C=C=NO1

| product | reaction energy (kcal/mol) | kind |
|---|---|---|
| C=NCN(C)C1(O)C=C=NO1 | -5.0 ± 2.2 | addition |
| CNCNCOC1=C=C=NO1 | +23.4 ± 2.2 | addition |

C=C1OC1=C=O

| product | reaction energy (kcal/mol) | kind |
|---|---|---|
| O=C=C1CC1=O | -32.6 ± 0.2 | [1,3] shift of a group |

C[C@@H]1[C@H](N(C)C)N1S

| product | reaction energy (kcal/mol) | kind |
|---|---|---|
| CC1C(N(C)C)[NH+]1[S-] | +7.1 ± 0.6 | [1,2] hydrogen shift |